Loss of ethane: 6 computed examples (electronic energies, gas phase; products apart; closed-shell steps only)

(reaction energy, barrier; kcal/mol)
CCC/C=C(\C)[SiH2]CO → C=CC(=C)[SiH2]CO.CC: 22 ± 1, 77 ± 2
CC[C@@H](C)[C@](O)(Br)CC → CC.CCC(C)C(=O)Br: 6 ± 1, 88 ± 1
C#CC(O)(CC)CC → C#CC(=O)CC.CC: 12 ± 1, 90 ± 1
CC[SiH2]Cc1cccs1 → CC.[SiH2]=Cc1cccs1: 46 ± 1, 91 ± 1
C=C[SiH](O)CC → CC.O[SiH]1C=C1: 42 ± 1, 94 ± 1
C#CC[C@@](C)(CC)O[C@H](C)N → C#CCC(=C)OC(C)N.CC: 23 ± 1, 116 ± 1